Lowest calculated barriers found (gas phase, no zero-point energy; products apart; closed-shell steps only; ±3 kJ/mol)

CP(CN)C(/C=N/O)C1CC1

| product | barrier (kJ/mol) | reaction energy (kJ/mol) |
|---|---|---|
| CP(CN)C(C#N)C1CC1.O | 249 | -145 |
| CP(CN)C(C#[N+][O-])C1CC1.[H][H] | 296 | 169 |

CN([SiH3])/C(N)=C(/Cl)COCN

| product | barrier (kJ/mol) | reaction energy (kJ/mol) |
|---|---|---|
| C=C(Cl)/C(N)=N/C.NCO[SiH3] | 107 | -16 |
| CN([SiH2-])C(=[NH2+])C(Cl)COCN | 160 | 82 |
| C=C(Cl)C(N)N(C)[SiH3].NC=O | 216 | -3 |
| CN([SiH3])C(=N)C(Cl)COCN | 240 | -24 |
| CC(Cl)(COCN)/C(N)=N/[SiH3] | 329 | -76 |